Addition: 6 computed examples (electronic energies, gas phase; relative to separate molecules; ±0.8 kcal/mol)

(barrier; kcal/mol)
N/C=C/NO.N=C(Br)C=S>>N=C(Br)[C@@H](S)[C@@H](N)/C=N/O  1.9
C=CC(=O)CBr.CNNCO>>C=CC(O)(CBr)N(CO)NC  33.5
C/C(=C\N)CO.CC#CC(N)O>>CC(=C=C(N)O)[C@@H](N)[C@H](C)CO  36.6
CC(N)[SiH3].Fn1sccc1=S>>C[C@@H]([SiH3])N[C@@H]1CC(=S)N(F)S1  41.3
CC(S)=C=C=O.SC1CCCS1>>C[C@@](S)(C#CO)S[C@@H]1CCCS1  44.2
C=C1OC12CC2.CN(N)C(=O)Br>>CN(NC1(C)OC12CC2)C(=O)Br  49.1